Retro-[2+2] cycloaddition, calculated (gas phase, electronic energies; closed-shell steps only; from a machine-learned potential)

(barrier; kcal/mol)
SCCCCC1N=CS1>>C#N.S=CCCCCS  57.2 ± 0.7
BC(=C)C1CN=N1>>BC(=C)C=C.N#N  25.2 ± 2.1
CC(C)=C1C(=O)OC1(C)C>>CC(C)=C=C(C)C.O=C=O  47.4 ± 0.4
C#CC(=S)C1(C=S)CNO1>>C#CC(=S)C(=O)C=S.C=N  41.5 ± 2.1
C[C@]1(Cl)[C@@H](F)C[C@H]1[SiH3]>>C/C(Cl)=C/[SiH3].C=CF  68.5 ± 2.1
C/C=C(\Cl)C1(C)CCO1>>C/C=C(\Cl)C(C)=O.C=C  71.1 ± 0.6
CCC1CN(C)/C1=N\C>>C=NC.CCC=C=NC  79.0 ± 0.6
CN(C)C1([SiH3])OC(=O)S1>>CN(C)C([SiH3])=S.O=C=O  6.7 ± 0.7
CS[C@]12OC[C@@]1(C)ONCS2>>C=O.CSC1=C(C)ONCS1  51.9 ± 0.8
C/C=C(\Cl)C1(C)CCO1>>C=C(C)/C(Cl)=C/C.C=O  52.6 ± 2.1
CS[C@](F)(Cl)[C@H]1CC=N1>>C#N.C=CC(F)(Cl)SC  52.1 ± 2.1
CC(=N)N1N=CC1(C)C>>C#N.CC(=N)N=C(C)C  44.5 ± 2.1